Computed reactions and their energies (gas phase, electronic energies; relative to separate molecules; products apart, ions in contact; closed-shell steps only)

product, reaction energy (kJ/mol)

From C=C=NCC.CN1CC(O)=N1
C=C(/N=C\C)N1C(O)CN1C	-94 ± 3

* * *

From Cc1cscc1C=O
O=CC1=CS[C@H]2C[C@@H]12	109 ± 2
Cc1ccsc1.[C-]#[O+]	19 ± 2
CC1=CC1(C=O)C=S	280 ± 2
C=C1C=[S+]C/C1=C\[O-]	249 ± 9

* * *

From CC(=O)C1C=C(C)CC1
C=C1O[C@]2(C)CC[C@H]1C2	20 ± 2
C=C(O)C1C=C(C)CC1	49 ± 2
CC1=C/C(=C(/C)O)CC1	27 ± 2
C=C=O.CC1C=CCC1	133 ± 2
C.CC1=CC(=C=O)CC1	106 ± 2

* * *

From CC12C[B-]3([SiH3])[NH2+]C1(C)C32C
C[C@@H]1[C@@]2(C)CB([SiH3])N[C@@]12C	-177 ± 3
C=C1[NH2+][B-]2([SiH3])CC1(C)C2C	-51 ± 3
C=C1[B-]2([SiH3])CC(C)C1(C)[NH2+]2	-71 ± 3
CC12C[SiH2][BH-]3[NH2+]C1(C)C32C	-66 ± 3

* * *

From NCCOC(N)(O)Cl
Cl.NCCOC(N)=O	-52 ± 2
NCCOC(=[NH2+])O.[Cl-]	-16 ± 2
Cl.N=C(O)OCCN	27 ± 2
NC(=O)Cl.NCCO	-12 ± 2
N=C(Cl)OCCN.O	52 ± 2
N=C(O)Cl.NCCO	58 ± 2

* * *

From N[C@H]1CC[C@]1(Cl)CF
Cl.NC1CC=C1CF	111 ± 2
Cl.NC1CC/C1=C/F	109 ± 2
N=CCCC(Cl)CF	-16 ± 2
CCC(Cl)(C=N)CF	-10 ± 2

* * *

From CC1=C(C=N)NO1.O=C(F)C(=O)F
CC1=C(C=N)N(C(O)(F)C(=O)F)O1	-78 ± 4

* * *

From C[C@H](OC=C=O)[C@](C)(N)S
C[C@H](OC=C=O)[C@](C)([NH3+])[S-]	76 ± 3